Isomers by computed energy, kcal/mol (electronic energies, gas phase; best shapes found; ±0.6 kcal/mol)

| isomer | energy |
|---|---|
| C/C=C1\CC[Si@@H](N)O[C@H]1C | 0.0 |
| C/C=C(\CC[SiH2]N)C(C)=O | 33.5 |
| C=C(O)/C(=C/C)CC[SiH2]N | 48.4 |

| isomer | energy |
|---|---|
| C/C(Br)=C(/F)C#CCN | 0.0 |
| CC(Br)C(F)=C=C=CN | 3.7 |
| C=C(Br)C(F)=C=CCN | 4.2 |
| C/C(Br)=C(F)\C=C1/CN1 | 5.3 |
| CC(Br)=C=C=C(F)CN | 7.9 |
| CC(Br)C(F)=C=C1CN1 | 21.6 |